Addition: 10 computed examples (gas phase, electronic energies; relative to separate molecules; closed-shell steps only; from a machine-learned potential, ±0.04 eV)

(barrier, reaction energy; eV)
N=C1CC=CN1.O[C@]1(Cl)C[C@@H]1F → N=C1CC[C@@H](O[C@]2(Cl)C[C@@H]2F)N1: 1.15, -0.85
CC#CSN.CC1(Br)N=CS1 → CC#CSN[C@H]1N[C@](C)(Br)S1: 1.79, -0.79
C/N=C1\NS1.O=CC1=C(Cl)C1 → C=N[C@]1([C@]2(Cl)C[C@H]2C=O)NS1: 1.00, -2.53
N#CC#CCN.NC=C=C(O)Cl → NC#CC(O)(Cl)/N=C/C#CCN: 1.83, -0.03
C/C(S)=C(/N)Cl.N#C[C@H]1[C@@H]2S[C@H]12 → CC(=S)[C@](N)(Cl)C(=N)[C@@H]1[C@H]2S[C@H]21: 0.98, -0.17
C#CCONC.COCCS → C=C(CONC)SCCOC: 2.54, -1.56
C1CC2=C1N2.CP(O)C(P)S → CP(O)[C@H](S)P[C@]12CC[C@H]1N2: 0.40, -4.43
C#CCOC=N.N=c1oocc1Cl → N=COC=C=CC1(Cl)COOC1=N: 1.70, -0.91
FC1=CCC1S.O/C=C/CBr → O=C[C@H](CBr)[C@]1(F)CC[C@H]1S: 1.29, -1.59
C=C(C)P(C)Cl.NC(O)=C=CO → CP(Cl)C(C)(C)/C(=C/O)C(=N)O: 1.22, -2.18